Calculated barriers for different R in [R]C=C=O with boron trifluoride (gas phase, no zero-point energy; reactants and products apart; lowest routes found; ±0.03 eV)

R = fluoro: FB(F)F.O=C=CF → F.O=C=C(F)B(F)F

| R | barrier relative to R = H (eV) | reaction energy (eV) |
|---|---|---|
| fluoro | +0.21 | +0.91 |
| chloromethyl | +0.07 | +0.86 |
| aminomethyl | +0.04 | +0.81 |
| H | 0.00 | +0.81 |
| 2-hydroxyethyl | +0.02 | +0.80 |
(R = H: 1.57 eV)